[R]CCCl with hydrogen fluoride: calculated barriers against R (gas phase, no zero-point energy; reactants and products apart; closed-shell steps only; lowest routes found; from a machine-learned potential)

R = isopropyl: CC(C)CCCl.F → CC(C)CCF.Cl

R,barrier / kJ/mol,reaction energy / kJ/mol
trimethylsilyl,167 ± 3,+24 ± 2
isopropyl,227 ± 2,+26 ± 2
vinyl,239 ± 2,+25 ± 2
H,239 ± 1,+24 ± 1
trifluoromethoxy,255 ± 3,+26 ± 3